Isomers by computed energy, kJ/mol (gas phase, electronic energies; best shapes found; ±3 kJ/mol)

isomer,energy
CS[C@H]1C(=O)OC[C@H]1O,0
CS[C@H]1C(=O)O[C@H]1CO,64
CSC1=C(O)OCC1O,68
CSC(=C=O)C(O)CO,118

---

isomer,energy
O=C1C[C@H]2O[C@@H]1ONC2=O,0
O=C1C[C@H]2O[C@@H]1ON=C2O,20
O=C=NOC1OCCC1=O,67
OC1=C[C@H]2O[C@@H]1ON=C2O,81
O=CC(=O)C/C=C(/O)N=O,119
O=C[C@@H]1[C@H]2ON=C(O)[C@@H]1O2,125
OC1=NOC2=C(O)CC1O2,215

---

isomer,energy
C[C@H]1CC[C@@H](S)[C@@]1(C)Cl,0
CC(=S)C(C)(Cl)C(C)C,63
C=C(S)C(C)(Cl)C(C)C,82

---

isomer,energy
OCC1=NC(F)C=C1O,0
Oc1ccn(O)c1CF,125
C=C1C(O)=CC(F)N1O,136
CC1=[N+](O)C(F)C=C1[O-],208

---

isomer,energy
C=C(C)C(C)(Cl)C(=O)S,0
C=C(C)C(C)(Cl)C(O)=S,16
CC1=C[C@](O)(S)[C@@]1(C)Cl,75

---

isomer,energy
CC1(N)CC(=S)CN1,0
CC(=N)CC(=S)CN,39
C=C(N)CC(=S)CN,51
CC(=[NH2+])C/C([S-])=C\N,173

---

isomer,energy
C=C1CC(OCOC)=[NH+]1,0
C#CCC(=[NH2+])OCOC,9
C#CCC(=N)OC[OH+]C,171

---

isomer,energy
C=C[C@H]1[C@@H](C)CC[C@]1(C)N,0
C/C=C/C(C)CCC(C)=N,28
C=C[C@H](C(C)=N)[C@@H](C)CC,36
C=C(N)CCC(C)/C=C/C,43
C=C[C@H](C(=C)N)[C@@H](C)CC,55

---

isomer,energy
CC/C(C(O)=S)=C(/C)O,0
CCC1=C(O)SCC1O,17
C=C(O)C(CC)C(O)=S,27
CCC(=C=O)C(O)CS,72

---

isomer,energy
C/C=C/[C@H](CO)[C@@H](C)OC=O,0
C/C=C1\OCO[C@H](C)[C@H]1CO,53
CC[C@]12OCO[C@H](C)[C@H]1CO2,53
C/C=C(OCO)/C(=C/C)CO,107
C=CC(CO)/C(=C/C)OCO,127
CC=C=C(CO)C(C)OCO,153